Computed barriers and reaction energies (electronic energies, gas phase; relative to separate molecules)

C=C[C:3](OC)=[CH2:2].c1ccc([SH:1])nc1>>C=C[C:3](OC)([S:1]c1ccccn1)[CH3:2]
broken S1–H4; formed S1–C3, H4–C2
activation energy 40 ± 3 kcal/mol; energy change -15 ± 1 kcal/mol

---

COC(C=[CH2:3])=[CH2:2].c1c[cH:1]cc(C2CO2)n1>>CO/C(=C/[CH3:3])[CH2:2][c:1]1ccnc(C2CO2)c1
broken C1–H4; formed C1–C2, H4–C3
activation energy 47 ± 1 kcal/mol; energy change -24 ± 1 kcal/mol

---

C=C[C:4](OC)=[CH2:3].N#Cc1n[cH:1]cc[cH:2]1>>C=C[C@@:4]1(OC)[C@@H:2]2C=C[C@@H:1](N=C2C#N)[CH2:3]1
formed C1–C3, C2–C4
activation energy 33 ± 1 kcal/mol; energy change 3 ± 1 kcal/mol

COC(C=[CH2:4])=[CH2:3].N#Cc1c[cH:1][cH:2]cn1>>COC1=C[CH2:4][C@@H:1]2C=C(C#N)N=C[C@@H:2]2[CH2:3]1
formed C1–C4, C2–C3
activation energy 36 ± 1 kcal/mol; energy change -12 ± 1 kcal/mol

COC(C=[CH2:4])=[CH2:3].N#C[c:1]1nccc[cH:2]1>>COC1=C[CH2:4][C@H:2]2C=CC=N[C@@:1]2(C#N)[CH2:3]1
formed C1–C3, C2–C4
activation energy 36 ± 1 kcal/mol; energy change -11 ± 1 kcal/mol

COC(C=[CH2:3])=[CH2:2].N#Cc1ccc[cH:1]n1>>CO/C(=C/[CH2:3][c:1]1cccc(C#N)n1)[CH3:2]
broken C1–H4; formed C1–C3, H4–C2
activation energy 46 ± 2 kcal/mol; energy change -26 ± 1 kcal/mol

C(c1nccc[cH:1]1)#[N:2].C=C[C:4](OC)=[CH2:3]>>C=C[C@@:4]1(OC)[N:2]=C=C2N=CC=C[C@H:1]2[CH2:3]1
formed C1–C3, N2–C4
activation energy 52 ± 1 kcal/mol; energy change 44 ± 1 kcal/mol

COC(C=[CH2:3])=[CH2:2].N#Cc1c[cH:1]ccn1>>CO/C(=C\[CH3:3])[CH2:2][c:1]1ccnc(C#N)c1
broken C1–H4; formed C1–C2, H4–C3
activation energy 73 ± 1 kcal/mol; energy change -22 ± 1 kcal/mol

---

CN(C)[CH:4]=[CH2:3].FCc1n[cH:1]cc[cH:2]1>>CN(C)[C@@H:4]1[C@H:2]2C=C[C@H:1](N=C2CF)[CH2:3]1
formed C1–C3, C2–C4
activation energy 29 ± 1 kcal/mol; energy change -1 ± 1 kcal/mol

CN(C)[CH:4]=[CH2:3].FC[c:2]1cc[cH:1]cn1>>CN(C)[C@@H:4]1[C@@:2]2(CF)C=C[C@H:1](C=N2)[CH2:3]1
formed C1–C3, C2–C4
activation energy 34 ± 1 kcal/mol; energy change 1 ± 1 kcal/mol

CN(C)[CH:3]=[CH2:2].FCc1ccc[cH:1]n1>>CN(C)[CH:3]([c:1]1cccc(CF)n1)[CH3:2]
broken C1–H4; formed C1–C3, H4–C2
activation energy 66 ± 1 kcal/mol; energy change -23 ± 1 kcal/mol

---

CN(C)[CH:4]=[CH2:3].O=C(O)C[c:2]1cc[cH:1]cn1>>CN(C)[C@@H:4]1[C@@H:1]2C=C[C@@:2](CC(=O)O)(N=C2)[CH2:3]1
formed C1–C4, C2–C3
activation energy 33 ± 1 kcal/mol; energy change 2 ± 1 kcal/mol

CN(C)C=[CH2:3].O=C(O)C[c:2]1cc[cH:1]cn1>>CN(C)/C=[CH:3]\[C@@H:1]1C=C[C@@H:2](CC(=O)O)N=C1
broken C3–H4; formed C1–C3, C2–H4
activation energy 59 ± 1 kcal/mol; energy change 16 ± 1 kcal/mol

C=CN(C)[CH3:3].O=C(O)C[c:2]1cc[cH:1]cn1>>C=CN(C)[CH2:3][C@@H:1]1C=C[C@@H:2](CC(=O)O)N=C1
broken C3–H4; formed C1–C3, C2–H4
activation energy 68 ± 2 kcal/mol; energy change 12 ± 1 kcal/mol

---

CN(C)[CH:4]=[CH2:3].C[c:2]1cc[cH:1]cn1>>CN(C)[C@@H:4]1[C@@H:1]2C=C[C@@:2](C)(N=C2)[CH2:3]1
formed C1–C4, C2–C3
activation energy 31 ± 1 kcal/mol; energy change 1 ± 1 kcal/mol

CN(C)[CH:4]=[CH2:3].Cc1n[cH:1]cc[cH:2]1>>CC1=N[C@H:1]2C=C[C@@H:2]1[CH2:3][C@H:4]2N(C)C
formed C1–C4, C2–C3
activation energy 36 ± 1 kcal/mol; energy change -1 ± 1 kcal/mol

C=CN(C)[CH3:3].Cc1n[cH:1]cc[cH:2]1>>C=CN(C)[CH2:3][CH:2]1C=C[CH2:1]N=C1C
broken C3–H4; formed C1–H4, C2–C3
activation energy 65 ± 1 kcal/mol; energy change 9 ± 1 kcal/mol

---

C[C:3](O)=[O:4].c1cnc([OH:2])[cH:1]c1>>C[C:3](O)([CH:1]1C=CC=NC1=[O:2])[OH:4]
broken O2–H5; formed C1–C3, H5–O4
activation energy 39 ± 1 kcal/mol; energy change 24 ± 1 kcal/mol

CC(=[O:3])[OH:4].O[c:1]1nccc[cH:2]1>>CC([O:3][C:1]1(O)N=CC=C[CH2:2]1)=[O:4]
broken O4–H5; formed C1–O3, C2–H5
activation energy 48 ± 1 kcal/mol; energy change 18 ± 1 kcal/mol

C[C:3](O)=[O:4].O[c:2]1cc[cH:1]cn1>>C[C@@:3]1(O)[C@:2]2(O)C=C[C@@H:1](C=N2)[O:4]1
formed C1–O4, C2–C3
activation energy 61 ± 1 kcal/mol; energy change 41 ± 1 kcal/mol

O=C(O)[CH3:3].O[c:2]1cc[cH:1]cn1>>O=C(O)[CH2:3][C:2]1(O)C=C[CH2:1]C=N1
broken C3–H4; formed C1–H4, C2–C3
activation energy 69 ± 1 kcal/mol; energy change 17 ± 1 kcal/mol

---

CC(=[O:3])[OH:4].c1ccc(C[C:1]#[CH:2])nc1>>CC([O:3][C:1](Cc1ccccn1)=[CH2:2])=[O:4]
broken O4–H5; formed C1–O3, C2–H5
activation energy 30 ± 1 kcal/mol; energy change -27 ± 1 kcal/mol

C#CCc1n[cH:1]cc[cH:2]1.O=C(O)[CH3:3]>>C#CCC1=N[CH:1]([CH2:3]C(=O)O)C=C[CH2:2]1
broken C3–H4; formed C1–C3, C2–H4
activation energy 69 ± 1 kcal/mol; energy change 9 ± 1 kcal/mol